Calculated reaction energies (gas phase, electronic energies; relative to separate molecules; products apart, ions in contact)

# C=COC(F)(Cl)CBr

| product | reaction energy (kcal/mol) |
|---|---|
| C=CO/C(F)=C/Br.Cl | 24.8 ± 0.6 |
| CC=O.F/C(Cl)=C\Br | 16.2 ± 0.6 |
| CC=O.F/C(Cl)=C/Br | 16.6 ± 0.6 |
| C=CO/C(Cl)=C/Br.F | 20.6 ± 0.6 |
| C=CCl.O=C(F)CBr | -2.1 ± 0.6 |
| C=COCC(F)(Cl)Br | 8.5 ± 0.6 |
| C=CO/C(Cl)=C\Br.F | 20.3 ± 0.6 |
| C=CO.F/C(Cl)=C/Br | 25.9 ± 0.6 |

* * *

# CCC1=CCC12CO2

| product | reaction energy (kcal/mol) |
|---|---|
| C=C/C(CC)=C1\CO1 | -1.1 ± 0.3 |
| CCC1=CCC1C=O | -21.8 ± 0.3 |
| CCC1=CCCC1=O | -56.9 ± 0.4 |
| CCC1=CC=C1OC | 27.9 ± 0.3 |

* * *

# C/C=N/NCF.O=Cc1cnc[nH]1

| product | reaction energy (kcal/mol) |
|---|---|
| C[C@@H](/N=N\CF)[C@H](O)c1cnc[nH]1 | 4.8 ± 0.9 |
| C=C/N=[NH+]\CF.[O-]/C=C1\C=NCN1 | 55.2 ± 2.2 |
| C/C=N/N(CF)C1(C=O)CN=CN1 | 7.4 ± 0.9 |
| C/C=N/N(CF)[C@@H]1N=CN[C@H]1C=O | 6.7 ± 0.9 |